Calculated reaction energies (gas phase, electronic energies; products apart; ±0.7 kcal/mol)

reactant: NC#CC(O)(CN)C(=O)F
product: F.NC#CC(=O)CN.[C-]#[O+]
reaction energy: 15.9 kcal/mol

reactant: NC#CC(O)(CN)C(=O)F
product: C=N.NC=C=C(O)C(=O)F
reaction energy: 17.4 kcal/mol

reactant: NC#CC(O)(CN)C(=O)F
product: N=C=C1[C@](O)(CN)[C@]1(O)F
reaction energy: 27.9 kcal/mol

reactant: NC#CC(O)(CN)C(=O)F
product: N=C=C=C(CN)C(=O)F.O
reaction energy: 13.1 kcal/mol

reactant: NC#CC(O)(CN)C(=O)F
product: C#CN.NCC(=O)C(=O)F
reaction energy: 19.8 kcal/mol

reactant: NC#CC(O)(CN)C(=O)F
product: NC#C/C(=C/N)C(=O)F.O
reaction energy: -5.4 kcal/mol

reactant: NC#CC(O)(CN)C(=O)F
product: N=C=CC(O)(CN)C(=O)F
reaction energy: -11.4 kcal/mol


reactant: C#CC(CC#CC)(OC)OC
product: C=C=C1CC(OC)(OC)C1=C
reaction energy: -13.4 kcal/mol

reactant: C#CC(CC#CC)(OC)OC
product: C=C=C(CC#CC)OC.C=O
reaction energy: 10.8 kcal/mol

reactant: C#CC(CC#CC)(OC)OC
product: C#C/C(=C\C#CC)OC.CO
reaction energy: 12.8 kcal/mol